Lowest calculated barriers found (gas phase, electronic energies; products apart)

reactant: CC(=C=C=O)C1CCN1
product: C1=NCC1.CC#CC=O
barrier: 53 ± 1 kcal/mol
reaction energy: +25 ± 1 kcal/mol

reactant: CC(=C=C=O)C1CCN1
product: C=CC(C)=C=C=O.C=N
barrier: 61 ± 2 kcal/mol
reaction energy: +14 ± 1 kcal/mol

reactant: CC(=C=C=O)C1CCN1
product: CC1=C(C=O)[C@@H]2C[C@H]1N2
barrier: 62 ± 1 kcal/mol
reaction energy: -12 ± 1 kcal/mol

reactant: CC(=C=C=O)C1CCN1
product: C1=CNC1.CC#CC=O
barrier: 62 ± 1 kcal/mol
reaction energy: +34 ± 1 kcal/mol

reactant: CC(=C=C=O)C1CCN1
product: C=C(C#CO)C1CCN1
barrier: 78 ± 1 kcal/mol
reaction energy: +19 ± 1 kcal/mol